Easiest reactions found, calculated (gas phase, no zero-point energy; reactants and products apart; closed-shell steps only; machine-learned potential)

**C=COC.C=NCCO**

| product | barrier (kJ/mol) | reaction energy (kJ/mol) |
|---|---|---|
| COCCC/N=C/CO | 147 ± 3 | -109 ± 3 |
| COC(C)C/N=C/CO | 148 ± 3 | -114 ± 3 |
| C=NCCOC(C)OC | 197 ± 3 | -79 ± 3 |
| C=NCCOCCOC | 286 ± 3 | -36 ± 3 |
| CO/C=C/CNCCO | 324 ± 3 | -73 ± 3 |
| C=N[C@@H](CO)[C@H](C)OC | 342 ± 3 | -89 ± 3 |

**COC/C=N\CCO**

| product | barrier (kJ/mol) | reaction energy (kJ/mol) |
|---|---|---|
| C=NCCOC.C=O | 220 ± 2 | 84 ± 2 |

**C=NCC(=O)OC.c1ccoc1**

| product | barrier (kJ/mol) | reaction energy (kJ/mol) |
|---|---|---|
| COC(=O)/C=N\CC1CC=CO1 | 159 ± 4 | -33 ± 4 |
| COC(=O)CNCc1ccco1 | 282 ± 4 | -100 ± 4 |
| C/N=C\C(=O)OC.c1ccoc1 | 314 ± 4 | 2 ± 4 |
| C=NCC(=O)O[C@@H]1C=C[C@H](C)O1 | 328 ± 4 | -55 ± 4 |

**OCC/C=N/CC1CO1**

| product | barrier (kJ/mol) | reaction energy (kJ/mol) |
|---|---|---|
| O=CCC/N=C/CCO | 252 ± 9 | -101 ± 3 |
| CC(=O)C/N=C/CCO | 254 ± 9 | -117 ± 3 |
| OC/C=C\N=C\CCO | 256 ± 3 | -58 ± 3 |
| C=C/C=N/CC1CO1.O | 274 ± 3 | 36 ± 3 |
| OC/C=C/NCC1CO1 | 283 ± 3 | 7 ± 3 |